Computed reactions, easiest found (gas phase, no zero-point energy; reactants and products apart; closed-shell steps only; machine-learned potential)

From N/N=C/C(=O)S.S=CC1=NS1
* N/N=C/C(=O)SS/C=C1\NS1, activation energy 61 ± 3 kJ/mol, energy change -108 ± 3 kJ/mol  (addition)
* N/N=C/C(=S)OSCC1=NS1, activation energy 130 ± 3 kJ/mol, energy change -5 ± 3 kJ/mol  (addition)

From C=NN(C)[SiH2]C
* C#N.CN[SiH2]C, activation energy 258 ± 2 kJ/mol, energy change -45 ± 2 kJ/mol  (loss of hydrogen cyanide)
* C/N=[N+](\C)[SiH-]C, activation energy 273 ± 2 kJ/mol, energy change 158 ± 2 kJ/mol  ([1,4] hydrogen shift)
* C=N[NH+](C)[SiH2][CH2-], activation energy 294 ± 2 kJ/mol, energy change 234 ± 2 kJ/mol  ([1,3] hydrogen shift)
* CN1N=C[SiH]1C.[H][H], activation energy 325 ± 2 kJ/mol, energy change 141 ± 2 kJ/mol  (loss of hydrogen)

From CC12CCCC1=NC(=N)SC2
* CC1(CSC#N)CCCC1=N, activation energy 249 ± 3 kJ/mol, energy change 35 ± 3 kJ/mol
* CC1(CS)CCC/C1=N/C#N, activation energy 254 ± 3 kJ/mol, energy change 44 ± 3 kJ/mol
* CC1(CS)CCC=C1N=C=N, activation energy 269 ± 3 kJ/mol, energy change 80 ± 3 kJ/mol
* C[C@]1(C=S)CCC[C@@H]1N=C=N, activation energy 290 ± 3 kJ/mol, energy change 95 ± 3 kJ/mol
* C[C@H]1CCC[C@@]1(C=S)N=C=N, activation energy 321 ± 3 kJ/mol, energy change 87 ± 3 kJ/mol
* CC12CCC=C1NC(=N)SC2, activation energy 323 ± 3 kJ/mol, energy change -9 ± 3 kJ/mol  ([1,3] hydrogen shift)
* NC1=N[C@]23CCC[C@@]2(CS1)C3, activation energy 336 ± 9 kJ/mol, energy change 28 ± 3 kJ/mol